Lowest calculated barriers found (gas phase, no zero-point energy; reactants and products apart; machine-learned potential)

Reactant: C#CCC=C.CC(=O)O
Product: C=CCC(=C)OC(C)=O
Barrier: 30.2 ± 0.4 kcal/mol
Reaction energy: -27.4 ± 0.4 kcal/mol

Reactant: C#CCC=C.CC(=O)O
Product: C#C/C=C/C.CC(=O)O
Barrier: 37.5 ± 0.4 kcal/mol
Reaction energy: -4.6 ± 0.4 kcal/mol

Reactant: C#CCC=C.CC(=O)O
Product: C#CCCCOC(C)=O
Barrier: 37.9 ± 0.4 kcal/mol
Reaction energy: -16.4 ± 0.4 kcal/mol

Reactant: C#CCC=C.CC(=O)O
Product: C=CC=C=CC(C)(O)O
Barrier: 39.4 ± 0.4 kcal/mol
Reaction energy: -3.1 ± 0.4 kcal/mol

Reactant: C#CCC=C.CC(=O)O
Product: C#C/C=C\CC(C)(O)O
Barrier: 41.4 ± 0.4 kcal/mol
Reaction energy: -4.4 ± 0.4 kcal/mol

Reactant: C#CCC=C.CC(=O)O
Product: C#CCCCCC(=O)O
Barrier: 85.6 ± 0.5 kcal/mol
Reaction energy: -23.9 ± 0.4 kcal/mol

Reactant: C#CCC=C.CC(=O)O
Product: C=CCC(=C)CC(=O)O
Barrier: 86.2 ± 0.4 kcal/mol
Reaction energy: -35.6 ± 0.4 kcal/mol

Reactant: C=CC(=C)C.c1c[nH]cn1
Product: C=C[C@]1(C)C[C@H]2N=C[C@@H]1N2
Barrier: 29.0 ± 0.7 kcal/mol
Reaction energy: -0.9 ± 0.7 kcal/mol

Reactant: C=CC(=C)C.c1c[nH]cn1
Product: C=CC(C)(C)C1C=NC=N1
Barrier: 45.4 ± 0.8 kcal/mol
Reaction energy: -4.3 ± 0.7 kcal/mol

Reactant: C=CC(=C)C.c1c[nH]cn1
Product: C=CC(=C)CC1CN=CN1
Barrier: 45.8 ± 0.7 kcal/mol
Reaction energy: -1.7 ± 0.7 kcal/mol

Reactant: C=CC(=C)C.c1c[nH]cn1
Product: C=C(C)C(=C)C1N=CCN1
Barrier: 61.9 ± 0.7 kcal/mol
Reaction energy: 4.7 ± 0.7 kcal/mol